Loss of formic acid, calculated barrier and reaction energy (gas phase, no zero-point energy; products apart; closed-shell steps only)

barrier, reaction energy in kcal/mol
OC(O)O/N=C/Cl → O/N=C/Cl.O=CO: 39 ± 1, 2 ± 1
OC(O)NCCN=S → NCCN=S.O=CO: 37 ± 2, 1 ± 2
OC(O)O/N=C/Cl → O=CO.O=NCCl: 49 ± 1, 16 ± 1
C=C(N)C(O)(C#N)OC=O → C=C(N)C(=O)C#N.O=CO: 18 ± 1, 2 ± 1
CC#CCCCCC(=O)O → C=CCCC#CC.O=CO: 102 ± 1, 31 ± 1